Lowest calculated barriers found (gas phase, no zero-point energy; products apart; machine-learned potential, ±0.6 kcal/mol)

Start: O=C=N/N=C1/NCO1
- C=[NH+]/C([O-])=N/N=C=O: reaction energy -2.6 kcal/mol; barrier 33.3 kcal/mol
- C=O.N=C=NN=C=O: reaction energy 19.0 kcal/mol; barrier 51.6 kcal/mol
- O=C1N=NC12NCO2: reaction energy 28.4 kcal/mol; barrier 61.6 kcal/mol